Calculated reaction path (gas phase, no zero-point energy; machine-learned potential, ±3 kJ/mol)

C[C@@H]1[C@H]2[C@@H](O)N=C(S)[C@]21Cl → C[C@@H]1[C@H]2[C@@H](O)NC(=S)[C@]21Cl ([1,3] hydrogen shift)

Reactant (Å):
C 2.4 -0.2 0.0
C 1.0 0.1 -0.2
C 0.0 -0.1 0.9
C -1.3 0.7 0.9
O -1.0 2.1 1.0
N -2.0 0.4 -0.3
C -1.3 -0.5 -1.0
S -1.8 -1.1 -2.5
C -0.0 -0.9 -0.3
Cl 0.4 -2.6 -0.5
H 2.9 -0.4 -1.0
H 2.5 -1.1 0.6
H 3.0 0.6 0.5
H 0.8 1.0 -0.8
H 0.4 -0.6 1.9
H -1.9 0.4 1.8
H -0.9 2.3 1.9
H -2.9 -0.4 -2.6

Transition state (Å), 129 kJ/mol above it:
C 2.4 -0.2 0.1
C 1.0 0.1 -0.2
C -0.0 -0.2 0.9
C -1.3 0.6 0.8
O -1.1 2.0 0.8
N -1.9 0.3 -0.5
C -1.2 -0.7 -1.1
S -2.0 -1.1 -2.6
C 0.0 -1.0 -0.4
Cl 0.5 -2.7 -0.4
H 3.0 -0.4 -0.8
H 2.5 -1.0 0.7
H 2.9 0.7 0.6
H 0.8 1.0 -0.8
H 0.3 -0.6 1.8
H -2.0 0.4 1.6
H -1.0 2.3 1.7
H -2.7 0.1 -1.6

Product (Å), at -51 kJ/mol:
C 2.4 -0.2 0.0
C 1.0 0.1 -0.2
C -0.1 -0.2 0.8
C -1.3 0.6 0.8
O -1.1 2.0 0.8
N -1.9 0.3 -0.5
C -1.2 -0.7 -1.2
S -1.7 -1.3 -2.6
C -0.0 -1.0 -0.4
Cl 0.5 -2.7 -0.5
H 2.9 -0.4 -0.9
H 2.5 -1.1 0.7
H 2.9 0.7 0.5
H 0.8 1.0 -0.9
H 0.3 -0.6 1.8
H -2.0 0.3 1.6
H -1.0 2.3 1.7
H -2.7 0.8 -0.9

Bond lengths, start to saddle to product (Å; atoms in order): S8–H18 1.34, 1.69, 2.87; N6–H18 2.56, 1.37, 1.01